Calculated reactions, lowest barriers found (electronic energies, gas phase; closed-shell steps only; machine-learned potential)

**CC(=S)PCS**
- CC1(S)PCS1: barrier 38.5 ± 0.4 kcal/mol; energy change -1.3 ± 0.4 kcal/mol
- C/C(S)=P\CS: barrier 38.7 ± 0.4 kcal/mol; energy change +3.0 ± 0.4 kcal/mol
- C/C([S-])=P/C[SH2+]: barrier 41.1 ± 0.4 kcal/mol; energy change +33.7 ± 0.4 kcal/mol
- CC1PCSS1: barrier 51.6 ± 0.5 kcal/mol; energy change -18.6 ± 0.4 kcal/mol
- C=C(S)PCS: barrier 59.2 ± 0.4 kcal/mol; energy change +5.6 ± 0.4 kcal/mol

* * *

**N=C(ON)C(=C=CN)C#CP**
- N=C(ON)C(=C=CN)C1=CP1: barrier 50.4 ± 2.1 kcal/mol; energy change +2.9 ± 0.8 kcal/mol
- N=C/C=C(\C#CP)C(=N)ON: barrier 53.2 ± 0.8 kcal/mol; energy change -18.4 ± 0.8 kcal/mol
- N=CC1=C(C(=N)ON)C/1=C\P: barrier 54.0 ± 0.8 kcal/mol; energy change +6.3 ± 0.8 kcal/mol